[3,3] sigmatropic shift, calculated barrier and reaction energy (gas phase, no zero-point energy; closed-shell steps only; from a machine-learned potential)

barrier, reaction energy in kcal/mol
C=CC(Cl)C(=C=O)NN | NNC#COC/C=C/Cl | 54.2 ± 0.6 | 40.1 ± 0.6
CC#CSC(Cl)=C=CCl | CC(=C=S)C(Cl)C#CCl | 25.8 ± 0.6 | -8.3 ± 0.6
C=COC1NC(C)=C1C | CC1=CNC1(C)CC=O | 34.4 ± 0.7 | -14.8 ± 0.6
C=CC(C)S/N=C/C | C/C=C\CC(C)N=S | 27.6 ± 0.6 | 16.4 ± 2.1
C=C(C)CC(O)=C=O | C=C(C)COC#CO | 60.0 ± 0.3 | 42.6 ± 0.3
C=C[C@H](O)[C@](N)(O)C(=C)C | C/C(CC/C=C/O)=C(/N)O | 43.1 ± 0.7 | -2.0 ± 0.7